Isomers, calculated energies in kJ/mol (electronic energies, gas phase; best shapes found; ±3 kJ/mol)

N#CC/C=C/C(O)c1cccs1  0
N#CC/C=C/C(=O)C1CC=CS1  28
N#C/C=C/[C@@H]1[C@H](O)[C@]12CC=CS2  115

---

C=C1CN=[NH+][C-]1C(O)Cl  0
C=C=C(NN=C)C(O)Cl  75
N=NCCC#CC(O)Cl  87